[R]C=C with pyridine ([4+2] cycloaddition): computed barriers for 5 substituents R (gas phase, electronic energies; relative to separate molecules; lowest routes found; ±3 kJ/mol)

R = ethynyl: C#CC=C.c1ccncc1 → C#CC1CC2C=CN1C=C2

barrier, kJ/mol
C=C[SiH3].c1ccncc1 → [SiH3]C1CC2C=CN1C=C2: 178
C=CC1CO1.c1ccncc1 → C1=CN2C=CC1C[C@@H]2[C@@H]1CO1: 178
C#CC=C.c1ccncc1 → C#CC1CC2C=CN1C=C2: 179
C=CC=C.c1ccncc1 → C=CC1CC2C=CN1C=C2: 183
C=C.c1ccncc1 → C1=CN2C=CC1CC2: 183